[R]CC(=O)Cl with hydroxyborane: computed barriers against R (gas phase, electronic energies; reactants and products apart; lowest routes found; machine-learned potential, ±0.6 kcal/mol)

R = fluoro: BO.O=C(Cl)CF → BOC(=O)CF.Cl

R,barrier / kcal/mol,reaction energy / kcal/mol
acetamido,25.0,-1.7
ethyl,26.0,-0.4
H,27.8,-1.5
fluoro,29.4,-1.4
aminomethyl,29.8,+0.2
bromo,30.2,-2.1
cyanomethyl,30.7,-2.0
2-furyl,33.5,-1.7